Isomers, calculated energies in eV (gas phase, electronic energies; best shapes found; ±0.03 eV)

isomer,energy
C=C(C)C(=N)C(C)=N,0.00
C=C(C)C(=N)C(=C)N,0.02
CC1=C([NH-])C(=[NH2+])CC1,0.34
C=C(C)C1=NC1(C)N,0.85

isomer,energy
NC(=O)[C@@H]1CCC[C@@H](OO)C1,0.00
N=C(O)[C@@H]1CCC[C@@H](OO)C1,0.51
NC(=O)[C@@H]1CCC[C@@H]([OH+][O-])C1,1.79